Calculated relative energies of isomers, kcal/mol (gas phase, no zero-point energy; best shapes found; ±0.5 kcal/mol)

| isomer | energy |
|---|---|
| C[C@H]1S[C@]1(C)CCO | 0 |
| C[C@H]1S[C@@]1(C)CCO | 0 |
| C/C=C(/C)C(S)CO | 5 |
| C/C(=C\CO)C(C)S | 6 |

| isomer | energy |
|---|---|
| N#CC(=C=O)C=N | 0 |
| N#CC(=C=N)C=O | 6 |
| N#CC1=CNC1=O | 8 |
| N=C1N=CC1=C=O | 28 |